Computed reactions, easiest found (electronic energies, gas phase; reactants and products apart; closed-shell steps only)

C=C[C@@]1(C)[C@@H](F)C1(C)C
1. C=C(C)C(F)/C(C)=C\C; barrier 149 ± 3 kJ/mol, energy change -44 ± 3 kJ/mol
2. C=CC(=C)C(F)C(C)C; barrier 242 ± 9 kJ/mol, energy change -46 ± 3 kJ/mol
3. C=C(C)C(F)/C(C)=C/C; barrier 243 ± 3 kJ/mol, energy change -50 ± 3 kJ/mol
C=C1SSCNN1C
1. C=C1N(C)NCS1=S; barrier 197 ± 2 kJ/mol, energy change +55 ± 2 kJ/mol  ([1,2] shift of a group)
2. C/N=C(\C)SSC=N; barrier 214 ± 3 kJ/mol, energy change -90 ± 3 kJ/mol
3. CN1NCSCC1=S; barrier 231 ± 9 kJ/mol, energy change -49 ± 2 kJ/mol  ([1,3] shift of a group)
4. CC(=S)N(C)NC=S; barrier 235 ± 2 kJ/mol, energy change -46 ± 2 kJ/mol
5. C=NC(=C)SSCN; barrier 294 ± 2 kJ/mol, energy change -41 ± 2 kJ/mol
C=C/N=C(\C)Cl.OC1=NCNO1
1. C/C(Cl)=N\[C@@H](C)[C@]1(O)N=CNO1; barrier 167 ± 4 kJ/mol, energy change -100 ± 4 kJ/mol  (addition)
2. C/C(Cl)=N\CCOC1=NCNO1; barrier 223 ± 4 kJ/mol, energy change -53 ± 4 kJ/mol  (addition)
CCC(F)(Cl)C#CN
1. CCC(F)=C=C(N)Cl; barrier 157 ± 2 kJ/mol, energy change -9 ± 2 kJ/mol  ([1,3] shift of a group)
2. CCC(Cl)=C=C(N)F; barrier 217 ± 2 kJ/mol, energy change -13 ± 2 kJ/mol  ([1,3] shift of a group)
3. CCC(Cl)=C=C=N.F; barrier 248 ± 2 kJ/mol, energy change +47 ± 2 kJ/mol  (loss of hydrogen fluoride)
4. C/C=C(\Cl)C#CN.F; barrier 250 ± 2 kJ/mol, energy change +44 ± 2 kJ/mol  (loss of hydrogen fluoride)
5. C=C.NC=C=C(F)Cl; barrier 255 ± 2 kJ/mol, energy change +123 ± 2 kJ/mol  (loss of ethylene)
6. CC(F)(C#CN)CCl; barrier 308 ± 2 kJ/mol, energy change -6 ± 2 kJ/mol
7. CCC(F)(Cl)C=C=N; barrier 314 ± 2 kJ/mol, energy change -60 ± 2 kJ/mol
C#C/C(O)=C/O.F[C@@]12C[C@@H]1C2=S
1. C=C(SC1=C2CC21F)/C(O)=C/O; barrier 151 ± 4 kJ/mol, energy change -66 ± 4 kJ/mol  (addition)
C=C(C)SCCON
1. C=CON.CC(C)=S; barrier 200 ± 2 kJ/mol, energy change +70 ± 2 kJ/mol
2. C=CSC(=C)C.NO; barrier 295 ± 3 kJ/mol, energy change +72 ± 2 kJ/mol
3. CC(=S)CCCON; barrier 299 ± 9 kJ/mol, energy change -17 ± 2 kJ/mol  ([1,3] shift of a group)
4. CC1CNOCCS1; barrier 341 ± 2 kJ/mol, energy change -56 ± 2 kJ/mol
5. C=C(C)SC(C)ON; barrier 353 ± 2 kJ/mol, energy change -13 ± 2 kJ/mol
CC1=C(C)[C@@H]2CN(C)[C@H]12
1. CC1=CCN(C)C=C1C; barrier 151 ± 9 kJ/mol, energy change -149 ± 3 kJ/mol  (ring opening)
2. C=NC[C@@H]1C=C(C)[C@H]1C; barrier 170 ± 3 kJ/mol, energy change -43 ± 3 kJ/mol
3. C=NC.CC1=C(C)C=C1; barrier 253 ± 3 kJ/mol, energy change +201 ± 3 kJ/mol  (retro-[2+2] cycloaddition)
CC1SC=C1F.O=C1SC2NN12
1. CC1C2(F)C=S12=[NH+]C1N=C([O-])S1; barrier 119 ± 9 kJ/mol, energy change -63 ± 4 kJ/mol
2. C[C@@H]1S[C@H]2N3C(=O)S[C@H]3N[C@@]12F; barrier 168 ± 9 kJ/mol, energy change -353 ± 4 kJ/mol
CCCC(N)=O.FCS
1. CCCC(N)(O)SCF; barrier 131 ± 3 kJ/mol, energy change +11 ± 3 kJ/mol  (addition)
2. CCC.NC(=O)SCF; barrier 317 ± 3 kJ/mol, energy change -8 ± 3 kJ/mol
CC#CC(CO)CSCC
1. C=O.CC=C=CCSCC; barrier 205 ± 3 kJ/mol, energy change +86 ± 3 kJ/mol  (loss of formaldehyde)
2. C/C=C1/OCC1CSCC; barrier 338 ± 3 kJ/mol, energy change -17 ± 3 kJ/mol
3. CCSCC1C=C(C)OC1; barrier 338 ± 3 kJ/mol, energy change -104 ± 3 kJ/mol
4. C=O.CC#CCCSCC; barrier 396 ± 3 kJ/mol, energy change +85 ± 3 kJ/mol  (loss of formaldehyde)
N=C(Cl)C1=CC1.O=c1ncc(=S)oo1
1. N=C(Cl)C1=C[C@@H]1[C@]1(S)C=NC(=O)OO1; barrier 65 ± 4 kJ/mol, energy change -89 ± 4 kJ/mol  (addition)
2. S=C1C=N[C@@]2(NC(Cl)=C3C[C@@H]3O2)OO1; barrier 121 ± 4 kJ/mol, energy change -88 ± 4 kJ/mol  ([4+2] cycloaddition)
3. N=C(Cl)C1(C2(O)N=CC(=S)OO2)C=C1; barrier 133 ± 4 kJ/mol, energy change -60 ± 4 kJ/mol  (addition)
C/C(=N/S)N(C)C
1. CN/C(C)=N\SC; barrier 232 ± 2 kJ/mol, energy change -45 ± 2 kJ/mol